Lowest calculated barriers found (gas phase, electronic energies; reactants and products apart; closed-shell steps only; from a machine-learned potential)

**N#C/N=C\Cl**

| product | barrier (kJ/mol) | reaction energy (kJ/mol) | kind |
|---|---|---|---|
| Cl.[C-]#[N+]C#N | 239 ± 1 | 116 ± 2 | loss of hydrogen chloride |
| C#N.N#CCl | 422 ± 8 | 53 ± 1 | loss of hydrogen cyanide |
| Cl/N=C1C=N\1 | 478 ± 9 | 263 ± 1 |  |

---

**C[Si]1(C)CCC(F)(CS)O1**

| product | barrier (kJ/mol) | reaction energy (kJ/mol) | kind |
|---|---|---|---|
| C[Si]1(C)CC/C(=C\S)O1.F | 201 ± 3 | 88 ± 3 | loss of hydrogen fluoride |
| C[Si]1(C)CC=C(CS)O1.F | 211 ± 3 | 82 ± 3 | loss of hydrogen fluoride |
| C[Si]1(C)C[C@@H](F)[C@@H](CS)O1 | 329 ± 3 | 41 ± 3 |  |
| C[Si](C)(O)C/C=C(\F)CS | 369 ± 3 | 64 ± 3 |  |
| C.C=[Si]1CCC(F)(CS)O1 | 388 ± 3 | 239 ± 3 | loss of methane |

---

**C1=NCNN1.C[SiH2]N=O**

| product | barrier (kJ/mol) | reaction energy (kJ/mol) | kind |
|---|---|---|---|
| C[SiH2]O[N-][NH+]1C=NCN1 | 73 ± 9 | 3 ± 9 |  |
| C[SiH2]N(O)N1C=NNC1 | 94 ± 9 | -92 ± 9 | addition |
| C[SiH](N=O)N1CNNC1 | 134 ± 9 | -138 ± 9 | addition |

---

**C1=C2CC=C2CCCO1**

| product | barrier (kJ/mol) | reaction energy (kJ/mol) | kind |
|---|---|---|---|
| C=CC1=C=COCCC1 | 187 ± 2 | 79 ± 2 | ring opening |
| O=CC12CC=C1CCC2 | 256 ± 8 | -20 ± 2 | [1,3] shift of a group |
| C=CCC1=CCC1C=O | 277 ± 2 | 14 ± 2 |  |
| C1=C2CCCOCC2=C1 | 347 ± 2 | 161 ± 2 | [1,3] hydrogen shift |

---

**NC12CCSNC1=NC2**

| product | barrier (kJ/mol) | reaction energy (kJ/mol) | kind |
|---|---|---|---|
| C=NC1=C(N)CCSN1 | 155 ± 3 | -13 ± 3 | ring opening |
| N=C1NCC1(N)CC=S | 223 ± 3 | -3 ± 3 |  |
| C=C(N)CCSNC#N | 251 ± 9 | -18 ± 3 |  |
| NC12CCSN=C1NC2 | 277 ± 3 | -23 ± 3 | [1,3] hydrogen shift |
| C1C[C@@]23CN[C@]2(NS1)N3 | 321 ± 3 | 91 ± 3 |  |
| N=C1CCSN/C=N/C1 | 390 ± 9 | 14 ± 3 |  |

---

**CC1=C(C)SC(C)SC1**

| product | barrier (kJ/mol) | reaction energy (kJ/mol) | kind |
|---|---|---|---|
| C=C(C)C(C)=S.CC=S | 154 ± 3 | 147 ± 3 | retro-[4+2] cycloaddition |
| CC1=[S+][C-](C)SCC1C | 221 ± 3 | 125 ± 3 | hydrogen shift |
| C[CH-][S+]1SCC(C)=C1C | 297 ± 9 | 157 ± 3 | [1,2] shift of a group |

---

**COC1C(N)=C1S**

| product | barrier (kJ/mol) | reaction energy (kJ/mol) | kind |
|---|---|---|---|
| CO.NC1=CC1=S | 152 ± 2 | 5 ± 2 | loss of methanol |
| C=O.NC1=CC1S | 193 ± 2 | 65 ± 2 | loss of formaldehyde |
| C=O.NC1C=C1S | 210 ± 2 | 75 ± 2 | loss of formaldehyde |
| COC1C(=N)C1=S.[H][H] | 249 ± 3 | 179 ± 2 | loss of hydrogen |

---

**CN=S.O=C1CC=CN1**

| product | barrier (kJ/mol) | reaction energy (kJ/mol) | kind |
|---|---|---|---|
| CNSOC1=NC=CC1 | 25 ± 9 | -58 ± 9 | addition |
| CN([S-])C1C=[NH+]C(=O)C1 | 25 ± 9 | -19 ± 9 | addition |
| CNSC1C=CC(=O)N1 | 50 ± 9 | -151 ± 9 | addition |
| CNSOc1ccc[nH]1 | 50 ± 9 | -79 ± 9 | addition |
| C=NSC1CCC(=O)N1 | 67 ± 9 | -167 ± 9 | addition |
| CNSC1C=NC(=O)C1 | 69 ± 9 | -117 ± 9 | addition |
| C=NSC1(O)CC=CN1 | 103 ± 9 | -60 ± 9 | addition |